Easiest reactions found, calculated (electronic energies, gas phase; reactants and products apart; closed-shell steps only)

reaction, barrier, reaction energy (kJ/mol)
C/C(=C/Br)CN.OC1OC12CC2 >> C[C@](CN)(CBr)[C@@]1(O)OC12CC2  356 ± 4  -127 ± 4
C/C(=C/Br)CN.OC1OC12CC2 >> C[C@H](CN)[C@@H](Br)[C@@]1(O)OC12CC2  393 ± 4  -119 ± 4
CC(C)/C=C1/CC1N >> C=C(C=C(C)C)CN  200 ± 9  -80 ± 2
CC(C)/C=C1/CC1N >> CC(C)/C=C\C=C\N  302 ± 9  -103 ± 2
C=C(O)C(=C)CC(C)C >> CC(C)CC1=C(O)CC1  178 ± 2  27 ± 2
C=C(O)C(=C)CC(C)C >> CC(C)CC1(C)CC1=O  222 ± 2  53 ± 2
C=C(O)C(=C)CC(C)C >> C#CC(=C)CC(C)C.O  344 ± 2  119 ± 2